Computed activation energies (gas phase, no zero-point energy; relative to separate molecules; ±0.8 kcal/mol)

reactant: C/N=N\C(O)CNC
product: CN=N.CNCC=O
barrier: 41.2 kcal/mol

reactant: C/N=N\C(O)CNC
product: C=N/N=C/CNC.O
barrier: 58.8 kcal/mol

---

reactant: C=C[C@H]1C[C@H]1S.N=C(O)CCl
product: O=C(CCl)NCC[C@H]1C[C@H]1S
barrier: 39.0 kcal/mol

---

reactant: CN1NC=C(O)C1(F)F
product: Cn1ncc(O)c1F.F
barrier: 35.4 kcal/mol

---

reactant: CCNC(=C=O)C(Br)=C=O
product: CCNC1=C(Br)C(=O)C1=O
barrier: 10.8 kcal/mol

reactant: CCNC(=C=O)C(Br)=C=O
product: CCN1C(=O)C(Br)=C1C=O
barrier: 52.9 kcal/mol

reactant: CCNC(=C=O)C(Br)=C=O
product: CC=N.O=C=C(Br)C#CO
barrier: 62.6 kcal/mol

reactant: CCNC(=C=O)C(Br)=C=O
product: CCN1C(=C=O)C(Br)=C1O
barrier: 69.6 kcal/mol

reactant: CCNC(=C=O)C(Br)=C=O
product: CCN1C(=O)C(Br)C1=C=O
barrier: 71.2 kcal/mol

---

reactant: C=C(CO)N=O.N=C1CCNO1
product: N=C1CC(C/C(CO)=N\O)NO1
barrier: 34.1 kcal/mol

reactant: C=C(CO)N=O.N=C1CCNO1
product: N=C1CCN(C/C(CO)=N/O)O1
barrier: 40.0 kcal/mol

---

reactant: C#CCN(C)C.O=C(Cl)CF
product: CN(C)C=C=CC(O)(Cl)CF
barrier: 28.2 kcal/mol

reactant: C#CCN(C)C.O=C(Cl)CF
product: C=C(CN(C)C)O/C(Cl)=C/F
barrier: 42.6 kcal/mol